Lowest calculated barriers found (gas phase, electronic energies; relative to separate molecules; closed-shell steps only; from a machine-learned potential, ±0.8 kcal/mol)

{
 "reactant": "CP(C)C.NCN=C=O",
 "reactions_kcal_mol": [
  {
   "product": "CP(C)CC(=O)NCN",
   "reaction_energy": -17.4,
   "barrier": 69.5,
   "type": "addition"
  }
 ]
}
{
 "reactant": "C=C(C)CN=C=O.CP(C)C",
 "reactions_kcal_mol": [
  {
   "product": "C=C(C)CN(C(C)=O)P(C)C",
   "reaction_energy": -21.5,
   "barrier": 73.2
  },
  {
   "product": "C=C(C)C/N=C(/O)CP(C)C",
   "reaction_energy": -4.8,
   "barrier": 77.7,
   "type": "addition"
  }
 ]
}